Hydrogen transfer between molecules, calculated (gas phase, no zero-point energy; relative to separate molecules; products in contact)

barrier, reaction energy in kJ/mol
- COCOCNC(C)=O.[CH2-][S+](C)C → COCOC/N=C(/C)[O-].C[S+](C)C: 25 ± 4, -4 ± 4
- O=C(O)CCF.[CH2-][S+](C)C → C[S+](C)C.[O-]/C(O)=C\CF: 64 ± 3, 11 ± 3
- C1=CCC=NN=1.CC(C)C=N → C1=CN=[N+]=CC1.CC(C)=C[NH-]: 73 ± 3, -20 ± 9
- NCC(O)(P)Br.O=C=C=CN=O → [NH2+]=CC(O)(P)Br.[O-]C#C/C=N\O: 110 ± 9, 2 ± 9
- C=CC(=S)C=C.N#CC(O)CF → C=C/C([S-])=C\C.N#CC(=[OH+])CF: 168 ± 4, 126 ± 9
- Cc1nnon1.O=CN=O → Cc1non[nH+]1.O=C=N[O-]: 179 ± 9, 116 ± 9